[1,5] hydrogen shift, calculated (gas phase, electronic energies; closed-shell steps only; machine-learned potential)

reaction energy in kcal/mol
CC(=O)SC1=C(C)CN=C1>>CC(=O)Sc1c[nH]cc1C  -13.5 ± 0.7
CB1NCC(N)/C1=C(\C)Br>>C=C(Br)C1=[B-](C)NCC1[NH3+]  41.6 ± 0.7
CC1CC2=C(C=C=C2)O1>>CC1CC2=CC=C=C2O1  4.3 ± 2.1
CC(=O)/C=C(/C)C(C)O>>C=C(/C=C(/C)O)C(C)O  10.7 ± 0.4
FCc1cccc(CCl)c1>>FCC1=C/C(=C/Cl)C=CC1  24.1 ± 0.7
OB(O)c1cccc(CCl)c1>>OB(O)C1=C/C(=C/Cl)C=CC1  27.6 ± 0.8
Nc1cccc(CCl)c1>>N=C1C=CCC(CCl)=C1  23.5 ± 0.6